Calculated reactions (electronic energies, gas phase; relative to separate molecules; ±0.6 kcal/mol)

reaction, barrier (kcal/mol)
CO.OCC1CS1>>COC(CO)CS  46.4
CO.OCC1CS1>>COCC1CS1.O  72.1
C=[N+](C)[O-].SC1CS1>>CN(O)CSC1CS1  4.8
C=[N+](C)[O-].SC1CS1>>CN(O)CSCC=S  5.8
C=[N+](C)[O-].SC1CS1>>CN(CS)OCC=S  27.2
C=[N+](C)[O-].SC1CS1>>CN1CSCC(S)O1  29.1
C=[N+](C)[O-].SC1CS1>>CN1CSC(S)CO1  34.7
C=[N+](C)[O-].SC1CS1>>C=NC.O=S1CC1S  47.6
C=CC(N)(CN)C(Cl)=C=N>>C=CC(=N)CN.NC#CCl  50.0
C=CC(N)(CN)C(Cl)=C=N>>C=C/C(N)=C(/Cl)C=N.C=N  51.2
C=CC(N)(CN)C(Cl)=C=N>>C=CC(=N)C(Cl)=C=N.CN  103.9